Easiest reactions found, calculated (gas phase, no zero-point energy; reactants and products apart; machine-learned potential, ±0.03 eV)

{
  "reactant": "N#CCN=C=N.S",
  "reactions_ev": [
    {
      "product": "N#CCNC(=N)S",
      "barrier": 1.56,
      "reaction_energy": -0.95,
      "type": "addition"
    },
    {
      "product": "N=C=NCC(=N)S",
      "barrier": 2.08,
      "reaction_energy": -0.41,
      "type": "addition"
    }
  ]
}

* * *

{
  "reactant": "N#C/C(Br)=C\\F.OC1=CCC=C1",
  "reactions_ev": [
    {
      "product": "N#C[C@@]1(Br)[C@H]2C=C(O)[C@H](C2)[C@H]1F",
      "barrier": 0.52,
      "reaction_energy": -1.51,
      "type": "[4+2] cycloaddition"
    },
    {
      "product": "OC1=C[C@H]2C[C@@H]1C(/C(Br)=C\\F)=N2",
      "barrier": 0.96,
      "reaction_energy": -0.34,
      "type": "[4+2] cycloaddition"
    },
    {
      "product": "N#C[C@H](Br)[C@H](F)C1(O)C=CC=C1",
      "barrier": 1.45,
      "reaction_energy": -0.9,
      "type": "addition"
    }
  ]
}

* * *

{
  "reactant": "F.NCC1=CC(=O)NC1=O",
  "reactions_ev": [
    {
      "product": "NC/C(=C/C(N)=O)C(=O)F",
      "barrier": 1.65,
      "reaction_energy": 0.2
    },
    {
      "product": "NCC1(F)CC(=O)NC1=O",
      "barrier": 2.08,
      "reaction_energy": -0.53,
      "type": "addition"
    },
    {
      "product": "NC[C@H]1C(=O)NC(=O)[C@@H]1F",
      "barrier": 2.4,
      "reaction_energy": -0.39,
      "type": "addition"
    }
  ]
}

* * *

{
  "reactant": "CN[C@H](C)[C@](N)(O)Cl",
  "reactions_ev": [
    {
      "product": "CNC(C)C(N)=O.Cl",
      "barrier": 0.3,
      "reaction_energy": -0.13,
      "type": "loss of hydrogen chloride"
    },
    {
      "product": "CNC(C)C(=N)O.Cl",
      "barrier": 0.75,
      "reaction_energy": 0.39,
      "type": "loss of hydrogen chloride"
    },
    {
      "product": "CNC(C)C(=O)Cl.N",
      "barrier": 1.91,
      "reaction_energy": 0.33,
      "type": "loss of ammonia"
    },
    {
      "product": "CNC(C)C(=N)Cl.O",
      "barrier": 2.72,
      "reaction_energy": 0.63,
      "type": "loss of water"
    }
  ]
}

* * *

{
  "reactant": "CCC(C)[SiH3].N#C/C(F)=C/O",
  "reactions_ev": [
    {
      "product": "CCCC.N#C/C(F)=C/O[SiH3]",
      "barrier": 1.92,
      "reaction_energy": -0.9
    },
    {
      "product": "CC[C@H](C)[SiH2][C@](F)(C#N)CO",
      "barrier": 2.28,
      "reaction_energy": -1.06,
      "type": "addition"
    },
    {
      "product": "CC[C@H](C)[SiH2][C@H](O)[C@@H](F)C#N",
      "barrier": 3.06,
      "reaction_energy": -1.06,
      "type": "addition"
    },
    {
      "product": "C[C@H]([SiH3])CC[C@H](O)C(F)=C=N",
      "barrier": 4.03,
      "reaction_energy": 0.38,
      "type": "addition"
    }
  ]
}

* * *

{
  "reactant": "C=P.O=C(O)CC1=CC(=O)NC1=O",
  "reactions_ev": [
    {
      "product": "CPOC1=NC(=O)C(CC(=O)O)=C1",
      "barrier": 1.07,
      "reaction_energy": -0.65,
      "type": "addition"
    },
    {
      "product": "O=C1C=C(CC(=O)OCP)C(=O)N1",
      "barrier": 1.35,
      "reaction_energy": -0.59,
      "type": "addition"
    },
    {
      "product": "O=C(O)CC1=CC(OCP)=NC1=O",
      "barrier": 1.62,
      "reaction_energy": 0.25,
      "type": "addition"
    },
    {
      "product": "O=C(O)CC12C=C(NC1=O)OPC2",
      "barrier": 1.73,
      "reaction_energy": 0.9,
      "type": "[4+2] cycloaddition"
    }
  ]
}